Computed activation energies (electronic energies, gas phase; closed-shell steps only; ±0.8 kcal/mol)

CCC/C(=C(\O)CC)N(C)C
* C=C(C(=O)CC)N(C)C.CC, barrier 66 kcal/mol  (loss of ethane)
* CCC.CCC([O-])=C=[N+](C)C, barrier 71 kcal/mol
* CC=C=C(CCC)N(C)C.O, barrier 86 kcal/mol  (loss of water)
* CC.CCCC(=C=O)N(C)C, barrier 89 kcal/mol  (loss of ethane)